Isomers by computed energy, kJ/mol (gas phase, no zero-point energy; best shapes found; ±2 kJ/mol)

CCCCC(=O)CS  0
SCC1CCCCO1  9
O=CCCCCCS  26
C=CCCC(O)CS  59
OCCC/C=C/CS  69
OCCCC/C=C\S  71
OCCC/C=C\CS  76

C[C@H]1COC(=O)[C@@H]1C(=S)Br  0
CC/C=C\C(=O)OC(=S)Br  84
C[C@H]1C[C@@H]1C(=O)OC(=S)Br  96
C[C@H]1C[C@H]1C(=O)OC(=S)Br  100
CC(C=C=O)COC(=S)Br  120
CC1C=C(OC(=S)Br)OC1  132